Lowest calculated barriers found (electronic energies, gas phase; reactants and products apart; from a machine-learned potential)

# C[SiH2]C(C)(O)CCO

| product | reaction energy (kcal/mol) | barrier (kcal/mol) |
|---|---|---|
| C.CC1(O)CCO[SiH2]1 | -14.9 ± 0.6 | 46.3 ± 0.6 |
| C[C@@H](CCO)[Si@@H](C)O | -40.7 ± 0.6 | 53.5 ± 0.6 |
| C=C(CCO)[SiH2]C.O | 11.0 ± 0.6 | 60.7 ± 0.6 |
| C[Si@@H]1O[C@]1(C)CCO.[H][H] | 18.9 ± 0.6 | 63.0 ± 0.6 |
| C[SiH2]/C(C)=C/CO.O | 11.4 ± 0.6 | 66.6 ± 0.6 |
| C=CC(C)(O)[SiH2]C.O | 11.4 ± 0.6 | 70.5 ± 0.6 |
| C.C[SiH2]C(=O)CCO | 9.2 ± 0.6 | 88.6 ± 2.1 |
| CCO.C[SiH2]C(C)=O | 13.4 ± 0.6 | 90.6 ± 0.6 |
| C=O.C[SiH2]C(C)(C)O | 19.3 ± 0.6 | 91.8 ± 0.7 |

---

# CCCC1=C(C)N(O)SC1

| product | reaction energy (kcal/mol) | barrier (kcal/mol) |
|---|---|---|
| CCCC1=C(C)N=S(O)C1 | -14.3 ± 0.7 | 33.4 ± 0.7 |
| CCCC1(O)CSN=C1C | -41.5 ± 0.7 | 34.3 ± 2.1 |
| CCCc1csnc1C.O | -51.1 ± 0.7 | 35.2 ± 0.7 |
| CCCC1(/C(C)=N/O)CS1 | -6.8 ± 0.7 | 37.8 ± 0.7 |
| CCC/C(CS)=C(\C)N=O | 8.6 ± 0.7 | 56.4 ± 0.7 |
| CCCC1=C(C)N([O-])[SH+]C1 | 56.9 ± 0.7 | 59.7 ± 0.7 |
| CCC[C@@H]1CSN2O[C@@]12C | 0.3 ± 0.7 | 64.3 ± 0.7 |

---

# CN1OC(C(O)O)=C1Cl

| product | reaction energy (kcal/mol) | barrier (kcal/mol) |
|---|---|---|
| C/N=C(\Cl)C(=O)C(O)O | -64.1 ± 0.6 | 17.8 ± 2.1 |
| CN1OC(C=O)=C1Cl.O | 7.2 ± 0.6 | 46.4 ± 0.6 |

---

# BC(C#N)OC(=S)C#N

| product | reaction energy (kcal/mol) | barrier (kcal/mol) |
|---|---|---|
| N#CC1=[S+][BH2-]C(C#N)O1 | -20.7 ± 0.6 | 14.8 ± 0.6 |
| B/N=C1\C(=S)OC1C#N | -15.3 ± 0.6 | 27.2 ± 0.6 |
| BN=C=COC(=S)C#N | -2.2 ± 0.6 | 28.2 ± 0.6 |
| N#CC1BO1.N#CC=S | -3.3 ± 0.6 | 44.1 ± 0.6 |
| N#CC1BN=C=C(S)O1 | 17.5 ± 0.6 | 54.4 ± 0.7 |

---

# CC1=NSC(C)CO1

| product | reaction energy (kcal/mol) | barrier (kcal/mol) |
|---|---|---|
| C/C([O-])=N/[S+]1CC1C | 24.7 ± 0.6 | 49.0 ± 0.6 |
| CC(C)=[S+]/N=C(/C)[O-] | 14.8 ± 0.6 | 64.7 ± 0.7 |
| C=CCOC(C)N=S | 51.2 ± 2.1 | 78.6 ± 0.6 |
| C=C(C)SNC(C)=O | -0.1 ± 0.6 | 78.9 ± 0.6 |
| C/C=C/O/C(C)=N\S | 23.1 ± 0.6 | 84.6 ± 0.6 |
| C/C=N/SC(C)C=O | 13.2 ± 0.6 | 84.8 ± 0.6 |

---

# C1S[C@@H]2CO[C@H]12.CC1=CC1N=N

| product | reaction energy (kcal/mol) | barrier (kcal/mol) |
|---|---|---|
| CC1=C[C@H]1/N=N/[C@@H]1CO[C@@H]1CS | -24.2 ± 0.8 | 51.1 ± 0.8 |
| CC1=C[C@H]1/N=N/[C@@H]1CS[C@@H]1CO | -37.2 ± 0.8 | 57.2 ± 0.8 |

---

# CC1CCOC=C1F

| product | reaction energy (kcal/mol) | barrier (kcal/mol) |
|---|---|---|
| C/C=C(\F)C=O.C=C | 26.2 ± 0.6 | 53.2 ± 0.6 |
| C=C[C@@H](C)[C@@H](F)C=O | 6.2 ± 0.6 | 73.2 ± 0.6 |
| C=CC(C)/C(F)=C\O | 15.2 ± 0.6 | 79.5 ± 0.6 |
| CC1=C=COCC1.F | 48.9 ± 0.6 | 91.6 ± 0.6 |
| CC(F)C1=COCC1 | -1.0 ± 0.6 | 102.3 ± 0.6 |

---

# N=C=C(Br)C1(O)CO1

| product | reaction energy (kcal/mol) | barrier (kcal/mol) |
|---|---|---|
| N=C=C(Br)C(=O)CO | -24.8 ± 0.6 | 28.7 ± 0.6 |
| N#C/C(Br)=C(/O)CO | -39.6 ± 0.6 | 34.4 ± 0.6 |
| N=C1COC(O)=C1Br | -42.7 ± 0.6 | 42.5 ± 0.6 |
| N#C/C(Br)=C1\CO1.O | 0.3 ± 0.6 | 51.7 ± 0.6 |
| N[C][C@@]1(Br)O[C@@]12CO2 | 42.1 ± 0.6 | 53.0 ± 0.6 |
| COC(=O)C(Br)=C=N | -31.9 ± 0.6 | 56.5 ± 2.1 |
| O=C(O)CNC#CBr | -17.4 ± 0.6 | 56.9 ± 0.6 |
| CO/C(O)=C(/Br)C#N | -32.0 ± 0.6 | 57.4 ± 2.1 |